Isomers by computed energy, kcal/mol (gas phase, electronic energies; best shapes found; machine-learned potential, ±0.6 kcal/mol)

isomer,energy
N#C[C@@H]1N[C@@H](CS)CC1=O,0
N#CC(N)C(=O)C/C=C\S,12
N#C/C(N)=C(\O)C/C=C\S,14

isomer,energy
CCC1(C)SC=CN=C1F,0
C/C=C(/C)C1(F)N=C1CS,41
CC[C@@]1(C)SCC2=N[C@@]21F,44

isomer,energy
C[C@@H]1C(=O)OC=N[C@@H]1N,0
CC(C=O)/C(N)=N\C=O,6
CC(C=N)C(=O)OC=N,15

isomer,energy
C=C(/N=C(\F)CC)SC,0
C=C/C(F)=N\C(C)SC,4
CS/C(C)=N/C1(F)CC1,9

isomer,energy
C=C1C=NCC1(N)CC(=O)F,0
N[C@@]12C=C(F)O[C@H]3[C@@H](NC1)[C@H]32,35
C=NC1C/C1=C(/N)CC(=O)F,37
N[C@@]1(CC(=O)F)CN[C@@H]2C=C21,59

isomer,energy
C/C=C(/C)C(=O)OCCl,0
C=C/C(C)=C(\O)OCCl,25
C=C[C@@]1(C)O[C@@H]1OCCl,36

isomer,energy
CCN1C[C@@H](C)[C@@](O)(C=O)C1,0
C/C=N\C[C@@H](C)[C@@](C)(O)C=O,6
CCN(C)CC(C)C(=O)C=O,10

isomer,energy
CB1CCNOC1C,0
CB1[C@H](C)NO[C@@H]1C,4
C=CB(C)C(C)ON,15

isomer,energy
C1C[SiH2]S[SiH2]SC1,0
[SiH3]S[SiH2]CC1CS1,39
C=C(S)C[SiH2]S[SiH3],40
[SiH3]S[SiH2]C/C=C/S,41
[SiH3]S[SiH2]/C=C/CS,42
[SiH3][S+]1CC1C[SiH2][S-],86

isomer,energy
C=C=Nc1ccoc(=S)c1,0
C#C/N=c1/ccoc(S)c1,15
C=C=N/C(C#CS)=C/C=O,38
C=C=NC1=C=C(S)OC=C1,50